Computed reactions, easiest found (gas phase, no zero-point energy; relative to separate molecules; products apart, ions in contact; closed-shell steps only; machine-learned potential)

CC(C)CN=C=[NH+]C(C)(C)C
* C=CC.C=N/C=[NH+]\C(C)(C)C, barrier 43.8 ± 0.8 kcal/mol   ΔE 22.6 ± 0.8 kcal/mol  (loss of propene)
C/C(S)=N/C#N.CC1C(=S)N1C
* CC(=S)N=C=N.CC1C(=S)N1C, barrier 21.9 ± 0.8 kcal/mol   ΔE 7.3 ± 0.8 kcal/mol  (hydrogen shift, carried by another molecule)
NN(CO)C(=C=C=O)CO
* NN(CO)C1(C=C=O)CO1, barrier 35.9 ± 0.7 kcal/mol   ΔE 11.1 ± 0.7 kcal/mol
* C=O.[O-]C1=CC(CO)=N[NH2+]1, barrier 43.5 ± 0.7 kcal/mol   ΔE -1.5 ± 0.7 kcal/mol  (loss of formaldehyde)
* C=O.N/N=C(\C=C=O)CO, barrier 44.9 ± 0.7 kcal/mol   ΔE 5.0 ± 0.7 kcal/mol  (loss of formaldehyde)
* N/[N+](=C\O)C(=C=C[O-])CO, barrier 54.7 ± 0.8 kcal/mol   ΔE 33.3 ± 0.7 kcal/mol  ([1,5] hydrogen shift)
* N=NCO.O=CC#CCO, barrier 62.9 ± 0.7 kcal/mol   ΔE 35.1 ± 0.7 kcal/mol
* [NH3+]N([CH-]O)C(=C=C=O)CO, barrier 70.0 ± 0.7 kcal/mol   ΔE 68.8 ± 0.7 kcal/mol  ([1,3] hydrogen shift)
* NC(=C=O)/C(CO)=N/CO, barrier 73.5 ± 2.1 kcal/mol   ΔE -20.4 ± 0.7 kcal/mol  ([1,3] shift of a group)
CC(=O)O.COC(=O)OCCCl
* COC(O)(OCCCl)OC(C)=O, barrier 17.4 ± 0.9 kcal/mol   ΔE 8.3 ± 0.8 kcal/mol  (addition)
* COC(C)=O.O=C(O)OCCCl, barrier 66.6 ± 0.9 kcal/mol   ΔE 0.1 ± 0.8 kcal/mol
* COC(O)(CC(=O)O)OCCCl, barrier 71.7 ± 0.8 kcal/mol   ΔE 8.2 ± 0.8 kcal/mol  (addition)
C=CCCOC(=O)OC.F
* C=CCCOC(O)(F)OC, barrier 30.7 ± 0.7 kcal/mol   ΔE 6.4 ± 0.7 kcal/mol  (addition)
* C=CCCO.COC(=O)F, barrier 42.5 ± 0.7 kcal/mol   ΔE 9.2 ± 0.7 kcal/mol
* C=CCCOC(=O)F.CO, barrier 44.2 ± 0.7 kcal/mol   ΔE 10.8 ± 0.7 kcal/mol
* COC(=O)OCCC(C)F, barrier 44.2 ± 0.7 kcal/mol   ΔE -16.5 ± 0.7 kcal/mol  (addition)
* COC(=O)OCCCCF, barrier 52.0 ± 0.7 kcal/mol   ΔE -13.6 ± 0.7 kcal/mol  (addition)
C1=CCC=C1.COC(=O)OC
* COC(O)(OC)C1C=CC=C1, barrier 43.3 ± 0.5 kcal/mol   ΔE 7.3 ± 0.5 kcal/mol  (addition)
* COC1(OC)O[C@@H]2C=C[C@H]1C2, barrier 45.7 ± 0.4 kcal/mol   ΔE 13.2 ± 0.5 kcal/mol  ([4+2] cycloaddition)
* COC(=O)OCC1C=CCC1, barrier 60.0 ± 0.5 kcal/mol   ΔE -21.1 ± 0.4 kcal/mol  (addition)
* CC1=CC=CC1.COC(=O)O, barrier 70.5 ± 0.5 kcal/mol   ΔE -13.4 ± 0.4 kcal/mol
CCCOC(=O)OC.O=COO
* COC(=O)OCCCOC=O.O, barrier 52.9 ± 2.1 kcal/mol   ΔE -62.6 ± 0.5 kcal/mol
COC(=O)OCS(C)=O.P
* COC(=O)OCSC.O=[PH3], barrier 53.1 ± 0.7 kcal/mol   ΔE -30.0 ± 0.7 kcal/mol  (substitution at oxygen)
* COC(O)(P)OCS(C)=O, barrier 58.3 ± 0.7 kcal/mol   ΔE 5.1 ± 0.7 kcal/mol  (addition)
* CO.CS(=O)COC(=O)P, barrier 67.8 ± 0.7 kcal/mol   ΔE 8.9 ± 0.7 kcal/mol
* COC(OP)OCS(C)=O, barrier 71.8 ± 0.7 kcal/mol   ΔE 5.6 ± 0.7 kcal/mol  (addition)